Calculated reaction energies (gas phase, no zero-point energy; products apart; machine-learned potential, ±0.6 kcal/mol)

reactant: C#CO[CH2:1][N:2]1[O:3][CH:4]1O
product: C#CO[CH:1]=[NH:2].O[CH:4]=[O:3]
bonds: broken C1-H5, N2-O3, N2-C4; formed N2-H5
reaction energy: -49.9 kcal/mol

reactant: C#COCN1[O:1][CH:2]1O
product: C#COC/[N+]([O-:1])=[CH:2]/O
bonds: broken O1-C2
reaction energy: -7.7 kcal/mol

reactant: C#COC[N:1]1[O:2][CH:3]1O
product: C#COC[NH:1][C:3](O)=[O:2]
bonds: broken N1-O2, C3-H4; formed N1-H4
reaction energy: -77.1 kcal/mol

reactant: C#CO[CH2:1][N:2]1C(O)[O:3]1
product: C#CO/[CH:1]=[N:2]/C(O)[OH:3]
bonds: broken C1-H4, N2-O3; formed O3-H4
reaction energy: -48.0 kcal/mol

reactant: C#CO[CH2:1][N:2]1C(O)[O:3]1
product: C#CO/[CH:1]=[N:2]\C(O)[OH:3]
bonds: broken C1-H4, N2-O3; formed O3-H4
reaction energy: -46.2 kcal/mol